Computed reactions, easiest found (gas phase, electronic energies; products apart; closed-shell steps only)

COC(Cl)(Cc1cccs1)OC
- CCl.COC(=O)Cc1cccs1: ΔE = -8.9 ± 0.8 kcal/mol; barrier 61.8 ± 0.8 kcal/mol
- CO.CO/C(Cl)=C\c1cccs1: ΔE = 22.6 ± 0.8 kcal/mol; barrier 76.6 ± 0.8 kcal/mol
- C=O.COC(Cl)Cc1cccs1: ΔE = 16.9 ± 0.8 kcal/mol; barrier 91.2 ± 2.2 kcal/mol
- COC(Cl)(/C=C1\C=CCS1)OC: ΔE = 17.3 ± 0.8 kcal/mol; barrier 102.0 ± 0.8 kcal/mol
- C=C=CC(=S)CC(Cl)(OC)OC: ΔE = 46.6 ± 0.8 kcal/mol; barrier 113.4 ± 0.8 kcal/mol

COC(C)(NC(C)=O)OC
- CO.CO/C(C)=N/C(C)=O: ΔE = 15.2 ± 0.7 kcal/mol; barrier 51.8 ± 0.7 kcal/mol
- C=C(O)NC(C)(OC)OC: ΔE = 22.6 ± 0.7 kcal/mol; barrier 69.3 ± 0.7 kcal/mol
- C=C=O.COC(C)(N)OC: ΔE = 38.5 ± 0.7 kcal/mol; barrier 76.2 ± 0.7 kcal/mol
- C.COC(C)(N=C=O)OC: ΔE = 13.8 ± 0.7 kcal/mol; barrier 89.0 ± 0.7 kcal/mol
- C.COC(=NC(C)=O)OC: ΔE = 15.0 ± 0.7 kcal/mol; barrier 90.7 ± 0.8 kcal/mol